Calculated reactions (gas phase, no zero-point energy; relative to separate molecules; closed-shell steps only)

CC(=O)O[C:4]#[C:3][C:2](=O)[CH3:1]>>CC(=O)O[C:4]1=[C:3]([CH3:1])[C:2]1=O
broken C1–C2; formed C1–C3, C2–C4
activation energy 2.84 ± 0.02 eV, energy change -0.11 ± 0.02 eV

CC(=O)OC#CC([CH3:1])=[O:2]>>CC(=O)OC#CC(=[CH2:1])[OH:2]
broken C1–H3; formed O2–H3
activation energy 2.98 ± 0.02 eV, energy change 0.46 ± 0.02 eV

CC(=O)O[C:3]#[C:2]C(=O)[CH3:1]>>CC(=O)O/[CH:3]=[C:2]1\C(=O)[CH2:1]1
broken C1–H4; formed C1–C2, C3–H4
activation energy 3.30 ± 0.09 eV, energy change 0.36 ± 0.02 eV

CC(=O)C#COC([CH3:1])=[O:2]>>CC(=O)C#COC(=[CH2:1])[OH:2]
broken C1–H3; formed O2–H3
activation energy 3.41 ± 0.02 eV, energy change 1.08 ± 0.02 eV

* * *

O=C[C:3](C(=O)C(O)[CH:2]=[CH2:1])=[S:4]>>O=C[C@:3]12C(=O)[C@H](O)[C@H:2]([CH2:1]1)[S:4]2
formed C1–C3, C2–S4
activation energy 1.58 ± 0.09 eV, energy change -0.59 ± 0.03 eV

C=CC(C(=O)C(=S)[CH:2]=[O:3])[OH:1]>>C=C[C@@H]1C(=O)C(=S)[C@H:2]([OH:3])[O:1]1
broken O1–H4; formed O1–C2, O3–H4
activation energy 1.79 ± 0.03 eV, energy change -0.16 ± 0.03 eV

C=CC(C(=O)[C:2](C=O)=[S:3])[OH:1]>>C=C[C@@H]1C(=O)[C@@H:2](C=O)[S:3][O:1]1
broken O1–H4; formed O1–S3, C2–H4
activation energy 2.81 ± 0.03 eV, energy change 0.09 ± 0.03 eV

C=[CH:1]C(O)C(=O)C(C=[O:3])=[S:2]>>C=[C:1]1C(O)C(=O)/C(=C\[OH:3])[S:2]1
broken C1–H4; formed C1–S2, O3–H4
activation energy 2.94 ± 0.03 eV, energy change -1.08 ± 0.03 eV

* * *

C/[CH:2]=C1/NC1=[CH2:1].CC(C)(Br)[SH:3]>>CC(C)(Br)[S:3][CH:2](C)C1=C([CH3:1])N1
broken S3–H4; formed C1–H4, C2–S3
activation energy 1.80 ± 0.04 eV, energy change -0.35 ± 0.03 eV

C/[CH:2]=C1/NC1=[CH2:1].CC(C)(Br)[SH:3]>>CC(C)(Br)[S:3][CH2:1]C1=C([CH2:2]C)N1
broken S3–H4; formed C1–S3, C2–H4
activation energy 1.93 ± 0.04 eV, energy change -0.26 ± 0.03 eV